Computed reactions, easiest found (gas phase, electronic energies; reactants and products apart; from a machine-learned potential)

reactant: N[C@@H]1O[C@H]2CN1[C@@H]2O
product: N=CN1C[C@H](O)[C@H]1O
barrier: 124 ± 2 kJ/mol
reaction energy: -67 ± 2 kJ/mol

reactant: N[C@@H]1O[C@H]2CN1[C@@H]2O
product: N[C@H]1NC[C@@H](C=O)O1
barrier: 210 ± 2 kJ/mol
reaction energy: -122 ± 2 kJ/mol

---

reactant: C=CC/C=C/OCC(=C)C(C)=O
product: C=CCC(C=O)CC(=C)C(C)=O
barrier: 151 ± 2 kJ/mol
reaction energy: -74 ± 2 kJ/mol

reactant: C=CC/C=C/OCC(=C)C(C)=O
product: C=C[C@@H]1C[C@H]1OCC(=C)C(C)=O
barrier: 311 ± 9 kJ/mol
reaction energy: 38 ± 2 kJ/mol

reactant: C=CC/C=C/OCC(=C)C(C)=O
product: C=CC/C=C/OCC1(C)CC1=O
barrier: 321 ± 9 kJ/mol
reaction energy: 106 ± 2 kJ/mol

reactant: C=CC/C=C/OCC(=C)C(C)=O
product: C#C.C=CCOCC(=C)C(C)=O
barrier: 323 ± 2 kJ/mol
reaction energy: 189 ± 2 kJ/mol

---

reactant: C=C1NC1(C)CCC
product: C=C(N)C(=C)CCC
barrier: 220 ± 2 kJ/mol
reaction energy: -95 ± 2 kJ/mol

reactant: C=C1NC1(C)CCC
product: C=C=NC(C)CCC
barrier: 232 ± 2 kJ/mol
reaction energy: -53 ± 2 kJ/mol

reactant: C=C1NC1(C)CCC
product: C=[C-]/[NH+]=C(/C)CCC
barrier: 268 ± 9 kJ/mol
reaction energy: 114 ± 2 kJ/mol

reactant: C=C1NC1(C)CCC
product: C=C/N=C(\C)CCC
barrier: 288 ± 3 kJ/mol
reaction energy: -86 ± 2 kJ/mol

reactant: C=C1NC1(C)CCC
product: C=C/N=C(/C)CCC
barrier: 290 ± 2 kJ/mol
reaction energy: -85 ± 2 kJ/mol

---

reactant: C=C1SC1(C)F.N#CSCS
product: C[C@@]1(SCSC#N)S[C@@]1(C)F
barrier: 139 ± 3 kJ/mol
reaction energy: -137 ± 3 kJ/mol